Computed reactions, easiest found (gas phase, no zero-point energy; products apart; closed-shell steps only; from a machine-learned potential)

Reactions of CC(O)[Si](C)(C)C

| product | barrier (kcal/mol) | reaction energy (kcal/mol) | kind |
|---|---|---|---|
| CC(C)[Si](C)(C)O | 63 ± 1 | -36 ± 1 |  |
| C=C[Si](C)(C)C.O | 65 ± 1 | +10 ± 1 | loss of water |
| C.CC1O[Si]1(C)C | 66 ± 1 | +12 ± 1 | loss of methane |
| C.C[Si](C)(C)C=O | 87 ± 2 | +15 ± 1 | loss of methane |
| CC(=O)[Si](C)(C)C.[H][H] | 89 ± 1 | +23 ± 1 | loss of hydrogen |
| C.C=[Si](C)C(C)O | 93 ± 1 | +53 ± 1 | loss of methane |
| C=[Si](C)C.CCO | 93 ± 1 | +49 ± 1 | loss of ethanol |
| C.CC(O)=[Si](C)C | 98 ± 1 | +50 ± 1 | loss of methane |
| C.C[Si]1(C)CC1O | 100 ± 1 | +41 ± 1 | loss of methane |